[3+2] cycloaddition: 15 computed examples (electronic energies, gas phase; relative to separate molecules; machine-learned potential, ±0.7 kcal/mol)

reaction energy, barrier in kcal/mol
COC/C=C/CCl.O=[O+][O-]>>COC[C@@H]1OOO[C@H]1CCl  -58.3  3.4
ClC/C=C/C1CC1.O=[O+][O-]>>ClC[C@@H]1OOO[C@H]1C1CC1  -55.6  3.6
COC(=O)/C=C/CCl.O=[O+][O-]>>COC(=O)[C@@H]1OOO[C@H]1CCl  -51.9  3.9
Cl/C=C\CCl.O=[O+][O-]>>ClC[C@@H]1OOO[C@@H]1Cl  -55.5  5.3
Nc1ccc(/C=C/CCl)cc1.O=[O+][O-]>>N[C@@]12C=CC(/C=C/CCl)=C[C@@H]1OOO2  -24.8  6.9
C=[N+](C)[O-].ClC/C=C\CCl>>CN1C[C@@H](CCl)[C@@H](CCl)O1  -32.6  8.9
C#[N+][O-].FC/C=C/CCl>>FC[C@@H]1C=NO[C@H]1CCl  -46.4  11.6
C=CCCl.C=[N+](C)[O-]>>CN1CCC(CCl)O1  -34.4  12.8
C#[N+][O-].CN(C)/C=C/CCl>>CN(C)[C@@H]1ON=C[C@H]1CCl  -45.5  13.6
C#[N+][O-].FC(F)(F)O/C=C/CCl>>FC(F)(F)O[C@@H]1ON=C[C@H]1CCl  -49.9  13.8
C#CC/C=C/CCl.C#[N+][O-]>>ClC/C=C/Cc1cnoc1  -78.1  15.2
CN=[N+]=[N-].O=C/C=C/CCl>>CN1N=N[C@@H](CCl)[C@@H]1C=O  -25.3  17.8
CN=[N+]=[N-].ClC/C=C\C1CO1>>CN1N=N[C@@H](CCl)[C@H]1[C@@H]1CO1  -30.0  18.8
ClC/C=C/c1cccs1.O=[N+]([O-])O>>ON1O[C@@H](CCl)[C@H](c2cccs2)O1  -7.1  31.2
CC(=O)O/C=C/CCl.O=[N+]([O-])O>>CC(=O)O[C@@H]1ON(O)O[C@H]1CCl  -11.9  32.6